Computed reactions and their energies (gas phase, no zero-point energy; relative to separate molecules; from a machine-learned potential, ±3 kJ/mol)

{
 "reactant": "C=CC(N)CC.CC1(O)C=N1",
 "reactions_kj_mol": [
  {
   "product": "CC/C(N)=C\\CN1CC1(C)O",
   "reaction_energy": -120,
   "type": "addition"
  },
  {
   "product": "CC[C@@H](N)[C@@H](C)O[C@]1(C)C=N1",
   "reaction_energy": -72,
   "type": "addition"
  }
 ]
}